Computed reactions, easiest found (gas phase, electronic energies; reactants and products apart; closed-shell steps only; from a machine-learned potential)

Start: CC(C)C(=C=S)C(C)O
  C=CO.CC(C)C#CS   reaction energy 1.61 ± 0.03 eV, barrier 2.30 ± 0.03 eV
  C[C@@H]1C[C@@]1(C=S)[C@@H](C)O   reaction energy 0.20 ± 0.03 eV, barrier 2.32 ± 0.09 eV
  CC(C)[C@@]1(C=S)C[C@@H]1O   reaction energy 0.34 ± 0.03 eV, barrier 2.38 ± 0.09 eV
  CC(C)C1=C(S)OC1C   reaction energy 0.43 ± 0.03 eV, barrier 2.50 ± 0.03 eV
  CC(C)C=C=S.CC=O   reaction energy 0.67 ± 0.03 eV, barrier 2.75 ± 0.03 eV
  CC(C)[C@@H]1C(=S)O[C@H]1C   reaction energy -0.50 ± 0.03 eV, barrier 3.12 ± 0.03 eV
  CC(C)[C@@H]1C(=S)O[C@@H]1C   reaction energy -0.43 ± 0.03 eV, barrier 3.16 ± 0.03 eV
  CC(C)[C@@]1(C=S)O[C@H]1C   reaction energy 0.44 ± 0.03 eV, barrier 3.27 ± 0.03 eV
  C.CC(C)C(=C=S)C=O   reaction energy 0.25 ± 0.03 eV, barrier 4.01 ± 0.03 eV


Start: O=C(Cl)C1=C(Br)[C@@H]2S[C@H]12
  O=C(Cl)[C@]12S[C@H]1C=C2Br   reaction energy 0.17 ± 0.03 eV, barrier 1.06 ± 0.09 eV
  O=C(Cl)c1cscc1Br   reaction energy -2.31 ± 0.03 eV, barrier 1.63 ± 0.09 eV
  O=C=C1C(Br)=CSC1Cl   reaction energy -0.98 ± 0.03 eV, barrier 1.75 ± 0.03 eV
  ClC1=C2C(Br)=CC2SO1   reaction energy 1.23 ± 0.03 eV, barrier 2.05 ± 0.09 eV
  ClC1=C2C(Br)=CSC2O1   reaction energy 0.55 ± 0.03 eV, barrier 2.22 ± 0.03 eV
  O=C(Cl)C1=CC(=S)C1Br   reaction energy -0.61 ± 0.03 eV, barrier 2.39 ± 0.09 eV
  O=C(Cl)C1C(=S)C=C1Br   reaction energy -0.64 ± 0.03 eV, barrier 2.42 ± 0.09 eV


Start: C1=NOCCO1.CSC(=O)C=O
  CSC(=C=O)OC1NOCCO1   reaction energy 0.76 ± 0.04 eV, barrier 2.28 ± 0.04 eV
  CS/C(=C/O)OC1=NOCCO1   reaction energy 0.14 ± 0.04 eV, barrier 2.84 ± 0.09 eV
  CS/C(O)=C/OC1=NOCCO1   reaction energy 0.18 ± 0.04 eV, barrier 2.94 ± 0.10 eV


Start: CC(=O)C(C)(S)C(F)F
  C[C@@]1(O)S[C@]1(C)C(F)F   reaction energy 0.31 ± 0.03 eV, barrier 1.40 ± 0.03 eV
  C=C(O)C(C)(S)C(F)F   reaction energy 0.50 ± 0.03 eV, barrier 3.10 ± 0.03 eV
  CC(=S)C(F)F.CC=O   reaction energy 1.18 ± 0.03 eV, barrier 3.36 ± 0.09 eV


Start: CN(C)C1=C(N)CC1
  C=C(N)C(=C)N(C)C   reaction energy -0.42 ± 0.02 eV, barrier 1.45 ± 0.02 eV
  CN(C)[C]CCC=N   reaction energy 1.14 ± 0.02 eV, barrier 2.95 ± 0.02 eV
  CCC(=C=N)N(C)C   reaction energy 0.18 ± 0.02 eV, barrier 3.99 ± 0.02 eV
  CN(C)C1CC=C1N   reaction energy 0.06 ± 0.02 eV, barrier 4.19 ± 0.09 eV


Start: CC(Cl)=C=NN.O=C=C(Br)CO
  C/C(Cl)=C1\N(N)C(=O)C1(Br)CO   reaction energy -2.31 ± 0.04 eV, barrier 0.67 ± 0.04 eV
  CC(Cl)=C=NNC(=O)C(Br)CO   reaction energy -1.90 ± 0.04 eV, barrier 1.69 ± 0.04 eV
  C/C(Cl)=[C-]/[N+](=N)C(=O)C(Br)CO   reaction energy -0.17 ± 0.04 eV, barrier 2.11 ± 0.04 eV


Start: O=C(F)N(O)/C=C(\Cl)CO
  Cl.O=C(F)N(O)C=C=CO   reaction energy 1.26 ± 0.03 eV, barrier 3.16 ± 0.03 eV
  O.O=C(F)N=C=C(Cl)CO   reaction energy -0.30 ± 0.03 eV, barrier 3.36 ± 0.03 eV


Start: C#CC(=C=C)CC(=O)S
  C#CC(=C)C=C.O=C=S   reaction energy -0.95 ± 0.03 eV, barrier 1.37 ± 0.03 eV
  C#CC(=C=C)CC(O)=S   reaction energy 0.12 ± 0.03 eV, barrier 1.40 ± 0.03 eV
  C=C=C1CC(=O)SC1=C   reaction energy -1.54 ± 0.03 eV, barrier 2.05 ± 0.03 eV
  C=C=C1CC(=S)OC1=C   reaction energy -0.95 ± 0.03 eV, barrier 2.52 ± 0.09 eV
  C#CC1=C(C)SC(=O)C1   reaction energy -1.75 ± 0.03 eV, barrier 2.58 ± 0.03 eV
  C=C1C2=C=COC1(S)C2   reaction energy 2.28 ± 0.03 eV, barrier 2.96 ± 0.03 eV